Computed reactions, easiest found (gas phase, no zero-point energy; products apart; closed-shell steps only; from a machine-learned potential)

product, barrier, reaction energy (kcal/mol)

C#CC(=C)/C(C(C)=O)=C(/N)F
C#CC(=C)/C(C(=N)F)=C(\C)O	5.8 ± 0.8	0.8 ± 0.8
C#CC(=C)C(=C=N)C(C)=O.F	64.0 ± 0.8	24.8 ± 0.8
CC12CC(=C=CO1)/C2=C(/N)F	82.2 ± 0.8	70.0 ± 0.8

* * *

CNC(S)(S)N(C)OC(=O)O
C/N=C(\S)N(C)S.O=C(O)O	27.9 ± 0.8	-23.5 ± 0.8
CNC(=S)N(C)OC(=O)O.S	32.6 ± 0.8	-5.9 ± 0.8
C/N=C(\S)N(C)OC(=O)O.S	34.0 ± 0.8	8.3 ± 0.8
C[NH2+]C([S-])(S)N(C)OC(=O)O	34.5 ± 0.8	10.9 ± 0.8
CN1OC(O)(O)N(C)C1(S)S	40.5 ± 0.8	5.7 ± 0.8
CNC1(S)SC(=O)ON1C.O	56.2 ± 0.8	7.5 ± 0.8
CNC(S)(SC(=O)O)N(C)O	57.2 ± 0.8	3.1 ± 0.8

* * *

CC[C@](C)(N)S[C@@H](C)P
CC[C@@](C)([S-])[NH2+][C@@H](C)P	71.4 ± 0.6	24.8 ± 0.6
C/C=C(/C)N.CC(P)S	74.5 ± 0.7	17.9 ± 0.6
C/C=C(/C)SC(C)P.N	83.5 ± 0.6	12.7 ± 0.6
C.CCC(=N)SC(C)P	84.4 ± 2.1	8.8 ± 0.6
CC[C@](C)(SN)[C@@H](C)P	89.8 ± 0.7	6.3 ± 0.6
CC.CC(=N)SC(C)P	100.0 ± 0.6	11.9 ± 0.6